Isomers by computed energy, kcal/mol (gas phase, electronic energies; best shapes found; ±0.6 kcal/mol)

CB(O)C#CC(=N)CF < CB(O)C#C/C(N)=C\F < CB(O)/C=C1N=C/1CF < CB1O/C1=C/C(=N)CF < CB([O-])C#CC(=[NH2+])CF
0.0, 3.3, 20.2, 22.4, 39.3

CC(=N)C(Br)(Br)N(C)C < C=C(N)C(Br)(Br)N(C)C < CN(C)[C@]1(Br)C[C@]1(N)Br
0.0, 4.2, 10.7